Loss of ketene: 12 computed examples (gas phase, no zero-point energy; reactants and products apart; closed-shell steps only; from a machine-learned potential)

(barrier, reaction energy; kcal/mol)
C=COC(=O)N=O | C=C=O.O=C=NO | 60 ± 2 | +2 ± 2
NCC(N)C=C=O | C=C=O.N=CCN | 67 ± 1 | +19 ± 1
CC(=O)[C@H]1COC=C[C@@H]1C | C=C=O.CC1C=COCC1 | 90 ± 1 | +29 ± 1
C=C(O)OCN.CP(N)C#CN | C=C=O.CP(N)C#CN.NCO | 37 ± 1 | +15 ± 1
CC(=O)CC(NC(C)=O)C(=O)O | C=C=O.CC(=O)CC(N)C(=O)O | 79 ± 1 | +42 ± 1
C#CC(C)(S)C(=C)O | C=C=C(C)S.C=C=O | 51 ± 1 | +13 ± 1
C=C(O)P(C(C)C)N(C)C | C=C=O.CC(C)PN(C)C | 73 ± 1 | +20 ± 1
CC(=O)OC(N)C(=O)O | C=C=O.NC(O)C(=O)O | 74 ± 1 | +38 ± 1
CC(=O)ONS | C=C=O.ONS | 78 ± 1 | +40 ± 1
C#CC#CC(C)C(C)=O | C#CC=C=CC.C=C=O | 71 ± 1 | +31 ± 1
C#COC(CC)=C(C)C | C=C=O.CC=C=C(C)C | 43 ± 1 | -6 ± 1
CC(=O)CC(NCC#N)C(=O)O | C=C=O.CC(NCC#N)C(=O)O | 96 ± 1 | +29 ± 1